Isomers, calculated energies in kcal/mol (electronic energies, gas phase; best shapes found; machine-learned potential, ±0.6 kcal/mol)

C#CC1=C(O)CC[SiH2]N1 < C#CC1N[SiH2]CC=C1O < NC1=C=C[SiH2]CC=C1O < C=C=C(N)C(=O)/C=C\[SiH3] < C#C/C(N[SiH3])=C(\O)C=C < C=C1O/C(=C/C[SiH3])C1=N < C#CC(=N)/C(O)=C\C[SiH3] < C#C/C(N)=C(\O)C1C[SiH2]1
0.0, 9.5, 18.7, 24.2, 25.2, 31.5, 34.0, 48.7

CC1=[O+]CC(C)(C)O1 < C=C(C)C/[O+]=C(/C)O < C=C(C)/C=[O+]/C(C)O < C[C+]1COC(C)(O)C1 < CC(=O)[OH+]C1(C)CC1 < C=C([CH2+])COC(C)O
0.0, 19.6, 28.1, 38.9, 45.3, 69.3